Lowest calculated barriers found (gas phase, no zero-point energy; products apart; closed-shell steps only; from a machine-learned potential)

From C#CCCc1cccc(C#C)c1
→ C#CC1=CC2=CCC=CC2C=C1: energy change -5.3 ± 0.5 kcal/mol   Ea = 111.2 ± 0.5 kcal/mol

From CC(C)(C)Cc1cccc(F)c1
→ C=C(C)C.C=C1C=C(F)C=CC1: energy change +55.2 ± 0.8 kcal/mol   Ea = 76.0 ± 0.8 kcal/mol
→ CC1(C)CC2=CCC=C(F)C2C1: energy change +19.2 ± 0.8 kcal/mol   Ea = 101.5 ± 0.8 kcal/mol

From CCc1cccc(CC(C)=O)c1
→ C=C=O.CCc1cccc(C)c1: energy change +27.8 ± 0.5 kcal/mol   Ea = 88.9 ± 0.5 kcal/mol  (loss of ketene)

From Cc1cccc(Cl)c1
→ ClC1=C[C@@H]2C[C@@H]2C=C1: energy change +37.9 ± 0.6 kcal/mol   Ea = 87.7 ± 2.1 kcal/mol
→ C=C1C=CCC(Cl)=C1: energy change +26.3 ± 0.6 kcal/mol   Ea = 99.5 ± 0.6 kcal/mol  ([1,5] hydrogen shift)
→ CC1=C[C@@H]2[C@@H]3[C@H]1[C@@]32Cl: energy change +74.9 ± 0.6 kcal/mol   Ea = 99.7 ± 0.6 kcal/mol
→ CC1=C=CC=C(Cl)C1: energy change +75.1 ± 0.6 kcal/mol   Ea = 110.4 ± 0.6 kcal/mol